Isomers by computed energy, kJ/mol (gas phase, electronic energies; best shapes found)

C=CC(O)(C#N)CC=O < N=C=C/C=C(/O)CC=O < N=C1C=CC1(O)CC=O < O[C@@H]1C[C@@]2(O)C=CC2=N1
0, 67 ± 3, 77 ± 3, 118 ± 3

O=C=CC(=O)F < O=C=C=C(O)F < O=C(F)C#CO < O=C1C(O)=C1F
0, 123 ± 2, 160 ± 2, 234 ± 2

C/C=C1\CC1OC=O < CC(OC=O)C1=CC1 < C[C@@H]1OCO[C@@H]2C=C12
0, 49 ± 1, 136 ± 1

CC[C@@H]1C(=N)NC=N[C@H]1F < CC[C@@H]1C(N)=NC=N[C@H]1F < CCN1C=NC(N)=CC1F < CC[C@H]1C=NC=N[C@]1(N)F < CC[C@H]1C(F)=NC=N[C@@H]1N < CCCC(F)/N=C\N=C=N < CC[C@@]12[C@H](N)N=CN1[C@H]2F < CC[C@@H]1C(N)=N[C]N[C@H]1F
0, 6 ± 3, 11 ± 3, 41 ± 3, 46 ± 3, 103 ± 3, 134 ± 3, 179 ± 3